Lowest calculated barriers found (electronic energies, gas phase; products apart; closed-shell steps only)

Reactions of CC(=O)C[C@H]1O[C@H]1c1ccc(F)cc1

| product | barrier (kJ/mol) | reaction energy (kJ/mol) | kind |
|---|---|---|---|
| CC(=O)CC(C=O)c1ccc(F)cc1 | 216 ± 9 | -83 ± 4 |  |
| CC(=O)/C=C/C(O)c1ccc(F)cc1 | 249 ± 4 | -39 ± 4 |  |
| C.O=C=C[C@H]1O[C@H]1c1ccc(F)cc1 | 394 ± 4 | +111 ± 4 | loss of methane |

Reactions of CC(=O)O[C@H]1O[C@H]1CC#N

| product | barrier (kJ/mol) | reaction energy (kJ/mol) | kind |
|---|---|---|---|
| CC(=O)OC(C=O)CC#N | 156 ± 3 | -76 ± 3 |  |
| CC(=O)O.N#C/C=C\C=O | 230 ± 3 | -22 ± 3 | loss of acetic acid |
| CC(=O)OCC(=O)CC#N | 236 ± 3 | -87 ± 3 |  |
| C[C@]1(O)N=C=C[C@@H]2O[C@@H]2O1 | 262 ± 3 | +208 ± 3 |  |
| C=C(O)O[C@H]1O[C@H]1CC#N | 316 ± 3 | +106 ± 3 | [1,3] hydrogen shift |

Reactions of N#CC[C@H]1O[C@@H]1CC#N

| product | barrier (kJ/mol) | reaction energy (kJ/mol) | kind |
|---|---|---|---|
| N#C/C=C/C(O)CC#N | 250 ± 3 | -53 ± 3 |  |
| N#CCCC(=O)CC#N | 269 ± 9 | -104 ± 3 |  |
| N#CC[C@H]1O[C@@H]1C=C=N | 378 ± 3 | +101 ± 3 |  |
| N#CC[C@@]12O[C@@H]1CC2=N | 440 ± 3 | +99 ± 3 |  |

Reactions of Nc1ccc([C@H]2O[C@H]2Br)cc1

| product | barrier (kJ/mol) | reaction energy (kJ/mol) | kind |
|---|---|---|---|
| Nc1ccc(C(=O)CBr)cc1 | 258 ± 9 | -117 ± 3 |  |
| NC12C=CC(=CC(Br)O1)C=C2 | 288 ± 3 | +260 ± 3 | [1,5] shift of a group |
| NC1=C=CC([C@H]2O[C@H]2Br)=CC1 | 440 ± 3 | +296 ± 3 |  |

Reactions of OC[C@H]1O[C@H]1[SiH3]

| product | barrier (kJ/mol) | reaction energy (kJ/mol) | kind |
|---|---|---|---|
| OC/C=C/O[SiH3] | 225 ± 9 | -151 ± 2 |  |
| O=CC([SiH3])CO | 226 ± 9 | -106 ± 2 |  |
| OC/C=C\O[SiH3] | 228 ± 9 | -146 ± 2 |  |
| OCC(O)C=[SiH2] | 266 ± 2 | +14 ± 2 |  |
| O/C=C/C(O)[SiH3] | 283 ± 2 | -45 ± 2 |  |
| C=COC(O)[SiH3] | 337 ± 2 | -20 ± 2 |  |

Reactions of CC(C)[C@H]1O[C@@H]1c1ccccc1

| product | barrier (kJ/mol) | reaction energy (kJ/mol) | kind |
|---|---|---|---|
| CC(C)C(=O)Cc1ccccc1 | 229 ± 9 | -96 ± 2 |  |
| CC(C)=CC(O)c1ccccc1 | 275 ± 2 | -34 ± 2 |  |
| CC1CC1.O=Cc1ccccc1 | 333 ± 2 | +48 ± 2 |  |

Reactions of Cc1ccc([C@H]2O[C@H]2CC(=O)O)cc1

| product | barrier (kJ/mol) | reaction energy (kJ/mol) | kind |
|---|---|---|---|
| Cc1ccc(C(=O)CCC(=O)O)cc1 | 278 ± 9 | -116 ± 2 |  |

Reactions of CP(C)[C@H]1O[C@@H]1S

| product | barrier (kJ/mol) | reaction energy (kJ/mol) | kind |
|---|---|---|---|
| CP(C)C(O)C=S | 157 ± 2 | -67 ± 2 |  |
| CP(C)COC=S | 273 ± 2 | -61 ± 2 |  |